Lowest calculated barriers found (gas phase, no zero-point energy; reactants and products apart; closed-shell steps only; machine-learned potential)

CCC(C)(Cl)C(C)(C)/C=C/N

| product | barrier (kJ/mol) | reaction energy (kJ/mol) | kind |
|---|---|---|---|
| CCC(C)(Cl)C(C)(C)CC=N | 277 ± 3 | -4 ± 3 | [1,3] hydrogen shift |
| CC[C@@]1(Cl)C[C@@H](CN)C1(C)C | 434 ± 3 | 18 ± 3 |  |

* * *

C=C1C(C)=NC1S

| product | barrier (kJ/mol) | reaction energy (kJ/mol) | kind |
|---|---|---|---|
| C=C=C(C)/N=C/S | 155 ± 2 | 36 ± 2 | ring opening |
| C=C(C=S)C(C)=N | 156 ± 2 | -47 ± 2 |  |
| C=C=C(C)/N=C\S | 206 ± 2 | 35 ± 2 | ring opening |
| CC1=N[C@@H]2S[C@]12C | 226 ± 9 | 35 ± 2 |  |
| C=C1C=NC1=C.S | 282 ± 2 | 115 ± 2 | loss of hydrogen sulfide |

* * *

CPNCC(C)CN

| product | barrier (kJ/mol) | reaction energy (kJ/mol) | kind |
|---|---|---|---|
| CP[NH2+]C[C-](C)CN | 305 ± 2 | 290 ± 2 | [1,3] hydrogen shift |
| CP[C@@H](N)[C@@H](C)CN | 315 ± 2 | 27 ± 2 |  |
| C=C(C)CNPC.N | 318 ± 2 | 57 ± 2 | loss of ammonia |
| C.CC(CN)CN=P | 382 ± 2 | 114 ± 2 | loss of methane |
| C.NCC1CNPC1 | 419 ± 2 | 22 ± 2 | loss of methane |
| C=NPC.CCCN | 441 ± 2 | 110 ± 2 |  |
| C=N.CCCNPC | 449 ± 3 | 99 ± 2 |  |

* * *

C=C(C#CO)C(Br)C=N

| product | barrier (kJ/mol) | reaction energy (kJ/mol) | kind |
|---|---|---|---|
| C#N.C/C(C#CO)=C/Br | 175 ± 3 | 30 ± 3 | loss of hydrogen cyanide |
| CC(=C=C=O)C(Br)C=N | 252 ± 3 | -77 ± 3 | [1,5] hydrogen shift |
| C=C(C=C=O)C(Br)C=N | 253 ± 3 | -125 ± 3 |  |
| OC1=C=C2CN[C@@H]1[C@H]2Br | 289 ± 9 | 173 ± 3 |  |
| CC1=C=C(O)C(=N)C1Br | 342 ± 3 | 14 ± 3 |  |

* * *

CON1CC1N

| product | barrier (kJ/mol) | reaction energy (kJ/mol) | kind |
|---|---|---|---|
| CONCC=N | 181 ± 2 | -40 ± 2 |  |
| CO/N=C/CN | 211 ± 2 | -78 ± 2 |  |

* * *

CO/C(=C(/F)Cl)C(O)Cl

| product | barrier (kJ/mol) | reaction energy (kJ/mol) | kind |
|---|---|---|---|
| CO/C(C=O)=C(/F)Cl.Cl | 134 ± 3 | 38 ± 3 | loss of hydrogen chloride |
| CO[C@@]1([C@@H](F)Cl)O[C@H]1Cl | 283 ± 3 | 33 ± 3 |  |
| C[C@@](F)(Cl)C(=O)[C@@H](O)Cl | 312 ± 3 | -124 ± 3 | [1,3] shift of a group |
| C[C@@](F)(Cl)C(=O)[C@H](O)Cl | 324 ± 3 | -120 ± 3 | [1,3] shift of a group |
| COC(Cl)/C(O)=C(\F)Cl | 332 ± 3 | -10 ± 3 |  |
| CO/C(=C/Cl)C(O)(F)Cl | 333 ± 3 | -24 ± 3 | [1,3] shift of a group |

* * *

C1=[NH+][CH-]CS1.CC(O)=C=S

| product | barrier (kJ/mol) | reaction energy (kJ/mol) | kind |
|---|---|---|---|
| C1=NCCS1.CC(=O)C=S | -29 ± 3 | -245 ± 3 |  |

* * *

C[C@@H](S)[C@](C)(C=C=O)C(=S)S

| product | barrier (kJ/mol) | reaction energy (kJ/mol) | kind |
|---|---|---|---|
| C[C@@H](S)[C@]1(C)CC(=O)SC1=S | 118 ± 3 | -137 ± 3 |  |
| C[C@H]1SC(O)=C[C@]1(C)C(=S)S | 198 ± 3 | -59 ± 3 |  |
| C[C@@H](S)[C@]1(C)C=C(O)SC1=S | 248 ± 3 | -69 ± 3 |  |
| C=CC(C)(C=C=O)C(=S)S.S | 285 ± 3 | 94 ± 3 | loss of hydrogen sulfide |